Isomers, calculated energies in kJ/mol (gas phase, no zero-point energy; best shapes found; ±3 kJ/mol)

CCC(=N)CCNC=O  0
CC(C=O)/C(N)=C/CN  80
CC(C=O)C(=N)CCN  84
C[C@@H](C=O)[C@]1(N)CCN1  119
C[C@@H]1C(CCN)=N[C@@H]1O  137

---

C[C@H]1CO[C@](N)(Cl)[SiH2]C1  0
C[C@@H]1C[SiH2][C@@H](N)O[C@H]1Cl  8
C[C@H](C/[SiH]=C/N)[C@@H](O)Cl  126